Substituent effects on [R]C(C=C)OC=C ([1,4] hydrogen shift), calculated (gas phase, electronic energies; closed-shell steps only; lowest routes found)

R = trimethylsilyl: C=COC(C=C)[Si](C)(C)C → C=C[C-](/[O+]=C\C)[Si](C)(C)C

barrier, kcal/mol
C=COC(C=C)CCl → C=C[C-](CCl)/[O+]=C\C: 56.3 ± 0.6
C=COC(C=C)c1ccccc1 → C=C[C-](/[O+]=C\C)c1ccccc1: 54.9 ± 0.5
C=COC(C=C)CC#N → C=C[C-](CC#N)/[O+]=C\C: 55.6 ± 0.6
C=COC(C=C)[Si](C)(C)C → C=C[C-](/[O+]=C\C)[Si](C)(C)C: 52.5 ± 0.7
C=COC(C=C)CC → C=C[C-](CC)/[O+]=C\C: 55.4 ± 0.4
C=COC(Cl)C=C → C=C[C-](Cl)/[O+]=C\C: 55.9 ± 0.5
C=COC(C=C)C(F)F → C=C[C-](/[O+]=C\C)C(F)F: 53.5 ± 0.7
C=COC(C)C=C → C=C[C-](C)/[O+]=C\C: 55.6 ± 0.3
C=COC(C=C)B(O)O → C=CC(/[O+]=C\C)=[B-](O)O: 50.9 ± 0.6
C=COC(C=C)CC(=O)O → C=C[C-](CC(=O)O)/[O+]=C\C: 56.3 ± 0.4